Isomers by computed energy, kcal/mol (gas phase, electronic energies; best shapes found; ±0.7 kcal/mol)

CC(C)=C(C)C(=O)S  0.0
CC/C=C(/C)C(=O)S  1.0
C[C@@H]1C[C@@]1(C)C(=O)S  4.5
CC1=C(S)OCC1C  8.3
CC(=C=S)C(C)CO  21.9

CCS[C@@H]1NCC[C@@H]1C  0.0
CCCC/N=C/SCC  7.0
C=NC(SCC)C(C)C  12.5
CCS[C@@H]1[NH2+]C[CH-][C@@H]1C  73.5

O=c1c#cc(=O)[nH]c(CCl)c1  0.0
NC(=O)C#CC(=O)C#CCCl  17.0
N=C1O/C1=C\C(=O)C#CCCl  42.4
NC1=C=C2C(=O)C2=C(CCl)O1  66.1
[NH2+]=C1OC2=C([O-])C3=C1C23CCl  89.5

C/N=C(C(C)=O)/C(N)=C\O  0.0
C/N=C1/C(=N)COC1(C)O  1.5
C/N=C(/C(=N)CO)C(C)=O  4.6
C=C(O)/C(=N\C)C(=N)CO  11.5
C/N=C1/C(CO)=NC1(C)O  18.4